Computed activation energies (electronic energies, gas phase; relative to separate molecules; closed-shell steps only)

C=COC.CS(=O)(=O)Cl
→ COC(Cl)CS(C)(=O)=O: Ea = 48.2 ± 0.7 kcal/mol
→ COC1COS1(C)(=O)Cl: Ea = 68.5 ± 0.6 kcal/mol
→ C=S(=O)(Cl)OCCOC: Ea = 71.5 ± 0.7 kcal/mol

---

CN=[N+]=[N-].NC(=O)CS(=O)(=O)Cl
→ CN1N=NOS1(=O)(Cl)CC(N)=O: Ea = 56.6 ± 0.8 kcal/mol
→ CN1N=NS(=O)(Cl)(CC(N)=O)O1: Ea = 68.6 ± 0.8 kcal/mol

---

C[C@H]1O[C@]1(C)N(C)OCl
→ C=N[C@@]1(C)O[C@@H]1C.OCl: Ea = 42.5 ± 0.6 kcal/mol
→ CC(=O)C(C)[N+](C)=O.[Cl-]: Ea = 61.7 ± 2.2 kcal/mol
→ C=CC(C)(O)N(C)OCl: Ea = 64.2 ± 0.6 kcal/mol

---

CCN(C)C(C)=O
→ C/N=C(\C)O.C=C: Ea = 62.1 ± 0.5 kcal/mol
→ C=C(O)N(C)CC: Ea = 63.8 ± 0.5 kcal/mol
→ C/N=C(/C)O.C=C: Ea = 69.3 ± 0.5 kcal/mol
→ CCO/C(C)=N/C: Ea = 70.9 ± 0.5 kcal/mol
→ C=C([O-])[NH+](C)CC: Ea = 71.7 ± 0.5 kcal/mol
→ C=NCC.CC=O: Ea = 91.4 ± 0.5 kcal/mol
→ C.C=NCC.[C-]#[O+]: Ea = 101.2 ± 0.5 kcal/mol

---

CC(=O)CS(=O)(=O)Cl.c1c[nH]cn1
→ C/C(=C\S(=O)(=O)Cl)OC1CN=CN1: Ea = 38.5 ± 0.9 kcal/mol
→ C/C([O-])=C\S(=O)(=O)Cl.C1=NC[NH+]=C1: Ea = 40.4 ± 0.9 kcal/mol
→ C=C(CS(=O)(=O)Cl)OC1CNC=N1: Ea = 48.4 ± 0.9 kcal/mol
→ CC(=O)CS(=O)(O)(Cl)n1ccnc1: Ea = 62.9 ± 0.9 kcal/mol
→ CC(=O)CS1(=O)(Cl)OC2C=NC1N2: Ea = 64.9 ± 1.0 kcal/mol

---

C#C[C@H](N=C)[C@H](C)OC
→ C#N.C=C=CC(C)OC: Ea = 44.2 ± 0.6 kcal/mol
→ C#C/C=N/C.C=COC: Ea = 57.7 ± 0.7 kcal/mol
→ C=C=CN=C.C=COC: Ea = 61.3 ± 0.7 kcal/mol
→ C#C[C-]([NH+]=C)C(C)OC: Ea = 63.2 ± 0.6 kcal/mol
→ COC(C)C1=NCC=C1: Ea = 67.8 ± 0.6 kcal/mol

---

COC(=O)CS(=O)(=O)Cl.P
→ COC(O)(P)CS(=O)(=O)Cl: Ea = 55.9 ± 0.7 kcal/mol
→ COC(=O)CS(=O)(O)(P)Cl: Ea = 64.8 ± 0.7 kcal/mol
→ COC(=O)CS(=O)(=O)P.Cl: Ea = 67.1 ± 2.1 kcal/mol

---

C[NH+](C)[B-](O)(O)C=O
→ CN(C)B(O)C=O.O: Ea = 33.8 ± 0.6 kcal/mol
→ C[NH+](C)[B-]1(O)OC1O: Ea = 55.0 ± 0.6 kcal/mol
→ C=O.C[NH+]1C[B-]1(O)O: Ea = 76.9 ± 0.6 kcal/mol
→ CNCC(O)B(O)O: Ea = 87.7 ± 0.6 kcal/mol
→ CC=O.CNB(O)O: Ea = 92.0 ± 0.6 kcal/mol